Lowest calculated barriers found (electronic energies, gas phase; products apart; closed-shell steps only)

reaction, reaction energy, barrier (kcal/mol)
C=CC(Br)OC(=O)CCCO >> C=CC(O)Br.O=C1CCCO1  4.7 ± 0.8  40.5 ± 0.8
C=CC(Br)OC(=O)CCCO >> O=C(CCCO)OC/C=C/Br  1.4 ± 0.8  46.5 ± 0.8
C=CC(Br)OC(=O)CCCO >> C[C@H]1O/C(=C/CCO)O[C@H]1Br  10.8 ± 0.8  61.3 ± 0.8
C=CC(Br)OC(=O)CCCO >> C=C=CBr.O=C(O)CCCO  26.6 ± 0.8  65.6 ± 0.8
C=CC(Br)OC(=O)CCCO >> C=CCC(=O)OC(Br)C=C.O  13.1 ± 0.8  70.4 ± 0.8
C=CC(Br)OC(=O)CCCO >> OCCCC1(O)CC=C(Br)O1  5.2 ± 0.8  81.4 ± 0.8
C=CC(Br)OC(=O)CCCO >> C=CC(Br)OC(=O)CC.C=O  18.0 ± 0.8  94.2 ± 0.8
C=CC(OC(C)=O)C(C)(C)C >> CC(=O)O[C@H]1C[C@@H]1C(C)(C)C  7.5 ± 0.5  60.0 ± 0.4
C=CC(OC(C)=O)C(C)(C)C >> C=C=CC(C)(C)C.CC(=O)O  25.3 ± 0.4  60.8 ± 0.5
C=CC(OC(C)=O)C(C)(C)C >> C/C=C/OC(C)=O.C=C(C)C  22.8 ± 0.4  61.4 ± 0.4
C=CC(OC(C)=O)C(C)(C)C >> C=CC(OC(=C)O)C(C)(C)C  27.4 ± 0.4  73.3 ± 0.5
C=CC(OC(C)=O)C(C)(C)C >> CC1(O)CC=C(C(C)(C)C)O1  -0.5 ± 0.5  74.1 ± 0.5
C=CC(OC(C)=O)C(C)(C)C >> CC(C)(C)[C@H]1C=C[C@](C)(O)O1  4.0 ± 0.5  85.3 ± 0.4
C=CC(OC(C)=O)C(C)(C)C >> C=CC(O)C(C)(C)CC(C)=O  11.2 ± 0.4  91.7 ± 0.5
C=CC(OC(C)=O)C(C)(C)C >> C=CC=O.CC(=O)C(C)(C)C  24.1 ± 0.5  98.8 ± 0.4
C=CC(NC(C)=O)OC(=O)COC(F)(F)F >> CC(=O)N/C=C/COC(=O)COC(F)(F)F  -1.5 ± 1.1  33.8 ± 1.1
C=CC(NC(C)=O)OC(=O)COC(F)(F)F >> C.C=CC(N=C=O)OC(=O)COC(F)(F)F  18.4 ± 1.1  87.2 ± 1.1
C=CCOC(=O)CC1CCC1 >> C=C=C.O=C(O)CC1CCC1  24.7 ± 0.5  65.6 ± 0.5
C=CCOC(=O)CC1CCC1 >> C=C.C=CCOC(=O)CC=C  23.6 ± 0.5  69.2 ± 2.0
C=CCOC(=O)CC1CCC1 >> OC1(CC2CCC2)CC=CO1  2.9 ± 0.5  74.7 ± 0.4
C=CCOC(=O)CC1CCC1 >> C=CCCCC(=O)OCC=C  -3.1 ± 0.4  78.6 ± 2.0
C=CCOC(=O)CC1CCC1 >> C=CCOC(=O)CC(=C)CC  -4.9 ± 0.4  79.2 ± 2.0
C=CCOC(=O)CC1CCC1 >> C=CCOC(=O)/C=C\CCC  -4.7 ± 0.4  88.8 ± 0.4
C=CC(Cl)OC(C)=O >> CC(=O)OC/C=C/Cl  0.5 ± 0.6  46.3 ± 0.6
C=CC(Cl)OC(C)=O >> CC(=O)OC/C=C\Cl  1.0 ± 0.6  47.9 ± 0.6
C=CC(Cl)OC(C)=O >> C=C1O[C@H](C)[C@H](Cl)O1  11.0 ± 0.6  64.1 ± 0.6
C=CC(Cl)OC(C)=O >> CC(=O)O[C@H]1C[C@@H]1Cl  9.7 ± 0.6  64.8 ± 0.6
C=CC(Cl)OC(C)=O >> C=C=CCl.CC(=O)O  28.3 ± 0.6  66.0 ± 0.6
C=CC(Cl)OC(C)=O >> C=CC(=O)Cl.CC=O  18.1 ± 0.6  66.9 ± 0.6
C=CC(Cl)OC(C)=O >> C=CC(Cl)OC(=C)O  25.9 ± 0.6  75.8 ± 0.6
C=CC(Cl)OC(C)=O >> CC(=O)CCC(=O)Cl  -13.7 ± 0.6  79.0 ± 0.6
C=CC(CC(=O)O)OC(=O)CO >> C=CC(O)CC(=O)OC(=O)CO  13.5 ± 0.5  54.1 ± 0.5
C=CC(CC(=O)O)OC(=O)CO >> C[C@H]1OC(=O)C[C@H]1OC(=O)CO  -10.3 ± 0.5  60.3 ± 0.5
C=CC(CC(=O)O)OC(=O)CO >> C=C/C=C/C(=O)O.O=C(O)CO  9.9 ± 0.5  64.9 ± 0.5
C=CC(CC(=O)O)OC(=O)CO >> O=C1CC(OC(=O)CO)CCO1  -5.6 ± 0.5  67.4 ± 0.5
C=CC(CC(=O)O)OC(=O)CO >> O=C(CO)OC1=CCC(O)(O)C1  8.9 ± 0.5  74.0 ± 0.5
C=CC(CC(=O)O)OC(=O)CO >> C=CC(C)OC(=O)CO.O=C=O  -5.8 ± 0.5  78.4 ± 0.5
C=CC(CC(=O)O)OC(=O)CO >> C[C@H]1OC(O)=C[C@H]1OC(=O)CO  11.6 ± 0.5  79.6 ± 0.5
C=CC(CC(=O)O)OC(=O)CO >> C=C=CCC(=O)O.O=C(O)CO  27.1 ± 0.5  80.0 ± 0.5
C=CC(N)OC(=O)CC(C)(C)C >> C=CC=N.CC(C)(C)CC(=O)O  13.6 ± 0.8  25.2 ± 0.8
C=CC(N)OC(=O)CC(C)(C)C >> C=CC(N)O.CC(C)(C)C=C=O  41.5 ± 0.8  84.5 ± 0.8
C=CC(N)OC(=O)CC(C)(C)C >> C=C[C@H](N)O[C@H](C=O)C(C)(C)C  27.1 ± 0.8  128.9 ± 0.8
C=CC(OC(C)=O)Oc1ccccc1 >> CC(=O)O/C=C/CC1C=CC=CC1=O  12.4 ± 0.6  37.5 ± 0.6
C=CC(OC(C)=O)Oc1ccccc1 >> C=CC(=O)OC(C)=O.c1ccccc1  0.1 ± 0.6  99.0 ± 0.7